Easiest reactions found, calculated (gas phase, electronic energies; reactants and products apart; closed-shell steps only; machine-learned potential)

Reactions of NOCC1C=NNC1
- N=CC(C=N)CON: Ea = 2.88 ± 0.09 eV; ΔE -0.16 ± 0.02 eV
- C=C1C=NNC1.NO: Ea = 3.01 ± 0.03 eV; ΔE 0.56 ± 0.02 eV
- N.O=CC1C=NNC1: Ea = 3.22 ± 0.02 eV; ΔE -1.37 ± 0.02 eV
- NOCC1[C]NNC1: Ea = 3.35 ± 0.02 eV; ΔE 1.60 ± 0.02 eV
- C/C(=C\N=N)CON: Ea = 3.63 ± 0.02 eV; ΔE 0.66 ± 0.03 eV

Reactions of C=C(C)C(Cl)CCC
- C=C(C)/C=C/CC.Cl: Ea = 2.21 ± 0.03 eV; ΔE 0.65 ± 0.02 eV
- C=C(C)/C=C\CC.Cl: Ea = 2.30 ± 0.02 eV; ΔE 0.83 ± 0.02 eV
- C=CC.CC(C)=CCl: Ea = 2.61 ± 0.02 eV; ΔE 1.03 ± 0.02 eV
- CC1(C)CCCC1Cl: Ea = 4.15 ± 0.03 eV; ΔE -0.69 ± 0.02 eV
- C[C@@H]1CCCC[C@H]1Cl: Ea = 4.62 ± 0.02 eV; ΔE -0.90 ± 0.02 eV
- C[C@@H]1C[C@H](C)[C@@H](Cl)C1: Ea = 4.67 ± 0.03 eV; ΔE -0.66 ± 0.02 eV
- C.C#CC(Cl)CCC: Ea = 5.10 ± 0.02 eV; ΔE 1.63 ± 0.02 eV

Reactions of CO[C@@H]1CO[C@@H](S)C1=S
- CO[C@@H]1CO[C@H]2S[C@@]12S: Ea = 1.41 ± 0.03 eV; ΔE -0.16 ± 0.03 eV
- COC(CO)C(=S)C=S: Ea = 1.65 ± 0.03 eV; ΔE 0.23 ± 0.03 eV
- C=O.SC1=CCOC1S: Ea = 1.83 ± 0.03 eV; ΔE 0.37 ± 0.03 eV
- COC1COC(S)=C1S: Ea = 2.68 ± 0.03 eV; ΔE -0.25 ± 0.03 eV
- COC(CS)C(=S)C=O: Ea = 3.07 ± 0.03 eV; ΔE -0.09 ± 0.03 eV
- CO.S=C1C=COC1S: Ea = 3.08 ± 0.03 eV; ΔE 0.12 ± 0.03 eV

Reactions of CS/C(S)=C\Cl.C[C@@H](O)[C@H](N)S
- CS[C@H](S)[C@H](Cl)N[C@H](S)[C@@H](C)O: Ea = 2.16 ± 0.04 eV; ΔE -0.87 ± 0.04 eV
- CS[C@@H](S)[C@@H](Cl)S[C@@H](N)[C@@H](C)O: Ea = 2.28 ± 0.09 eV; ΔE -0.77 ± 0.04 eV
- CS[C@@](S)(CCl)N[C@H](S)[C@@H](C)O: Ea = 2.57 ± 0.04 eV; ΔE -0.71 ± 0.04 eV

Reactions of C/C=C(\OC)C(=S)Br
- COC1=C(Br)SC1C: Ea = 1.28 ± 0.02 eV; ΔE 0.14 ± 0.02 eV
- COC(=C=S)C(C)Br: Ea = 1.73 ± 0.02 eV; ΔE 0.37 ± 0.02 eV
- C=O.CC=C=C(S)Br: Ea = 2.60 ± 0.02 eV; ΔE 1.37 ± 0.02 eV
- C=C/C(OC)=C(/S)Br: Ea = 2.74 ± 0.02 eV; ΔE 0.22 ± 0.02 eV
- CC(C)C(=O)C(=S)Br: Ea = 3.33 ± 0.03 eV; ΔE -0.83 ± 0.02 eV

Reactions of CN[C@@H]1C[C@H](F)[C@@]1(N)F
- CN[C@@H]1C[C@H](F)C1=N.F: Ea = 2.14 ± 0.03 eV; ΔE 0.89 ± 0.03 eV
- CNC1CC(F)=C1N.F: Ea = 2.38 ± 0.03 eV; ΔE 1.05 ± 0.03 eV
- C[NH2+][CH-]CC(F)C(=N)F: Ea = 2.46 ± 0.03 eV; ΔE 2.26 ± 0.03 eV
- CN[C@@H]1C=C[C@@]1(N)F.F: Ea = 3.27 ± 0.03 eV; ΔE 0.90 ± 0.03 eV
- CNC(CCF)C(=N)F: Ea = 3.59 ± 0.03 eV; ΔE -0.10 ± 0.03 eV

Reactions of C=C(CC)C(C)O[SiH3]
- C/C=C(/C)CC.O=[SiH2]: Ea = 2.13 ± 0.02 eV; ΔE 1.12 ± 0.02 eV
- CC[C@@H]1C[SiH2]O[C@@H]1C: Ea = 2.35 ± 0.03 eV; ΔE -1.03 ± 0.02 eV
- C=CC(=C)CC.O[SiH3]: Ea = 2.87 ± 0.02 eV; ΔE 0.55 ± 0.02 eV
- C#CCC.CCO[SiH3]: Ea = 4.74 ± 0.09 eV; ΔE 1.64 ± 0.02 eV

Reactions of B1C=COC1.O=C1SSC1=S
- O=C1C(=S)SS[BH-]2C[O+]=CC21: Ea = 0.38 ± 0.03 eV; ΔE -0.59 ± 0.03 eV
- O=C1SS[C@@H]2BCO[C@@H]2C1=S: Ea = 1.32 ± 0.04 eV; ΔE -0.28 ± 0.03 eV
- O=C1CO/C=C\BSSC1=S: Ea = 1.32 ± 0.03 eV; ΔE -0.69 ± 0.03 eV

Reactions of OC1(Cl)SS1
- OC(Cl)=S=S: Ea = 1.05 ± 0.02 eV; ΔE -0.33 ± 0.02 eV
- Cl.O=C1SS1: Ea = 1.57 ± 0.02 eV; ΔE -0.06 ± 0.02 eV
- OSC(=S)Cl: Ea = 3.01 ± 0.09 eV; ΔE -0.05 ± 0.02 eV

Reactions of CC(C)(C)O[N+](=O)C1=CCC1
- C=CC(=C)[N+](=O)OC(C)(C)C: Ea = 2.55 ± 0.03 eV; ΔE -0.22 ± 0.03 eV
- CC(C)(C)O[N+]1=C=CCCO1: Ea = 3.72 ± 0.09 eV; ΔE 1.17 ± 0.03 eV

Reactions of C=NC1(S)NO1.NC1=NC1N
- C=N[C@@]1(S[C@H](N)/N=C/N)NO1: Ea = 0.71 ± 0.03 eV; ΔE -1.77 ± 0.03 eV

Reactions of C=C1C=C(S)O1.C=COC=C
- C=CO[C@@H](C)[C@@H]1C(=C)OC1=S: Ea = 0.63 ± 0.03 eV; ΔE -2.05 ± 0.03 eV
- C=COCCC1C(=C)OC1=S: Ea = 0.99 ± 0.03 eV; ΔE -1.95 ± 0.03 eV
- C=CO[C@@H]1CC2=C[C@@](S)(C1)O2: Ea = 1.34 ± 0.03 eV; ΔE -0.29 ± 0.03 eV